Computed reactions, easiest found (gas phase, no zero-point energy; products apart; closed-shell steps only)

Reactions of C=C(CC)C(C)(C)C(C)C
1. C=CC.CCC(C)=C(C)C; reaction energy 89 ± 2 kJ/mol, barrier 249 ± 2 kJ/mol  (loss of propene)
2. CC[C@@]1(C)C[C@@H](C)C1(C)C; reaction energy -4 ± 2 kJ/mol, barrier 309 ± 9 kJ/mol

---

Reactions of CCC1CNC=C1C
1. C=[NH+][CH-]/C(C)=C/CC; reaction energy 173 ± 2 kJ/mol, barrier 223 ± 2 kJ/mol  (ring opening)
2. CC[C@@H]1CN[C][C@H]1C; reaction energy 121 ± 2 kJ/mol, barrier 259 ± 2 kJ/mol  ([1,2] hydrogen shift)
3. CC[C@@H]1C[C@@]1(C)C=N; reaction energy 58 ± 2 kJ/mol, barrier 303 ± 9 kJ/mol  ([1,3] shift of a group)
4. CC.CC1=CCN=C1; reaction energy 48 ± 2 kJ/mol, barrier 333 ± 2 kJ/mol  (loss of ethane)

---

Reactions of CCCC(=O)CCC
1. C=C.C=C(O)CCC; reaction energy 155 ± 1 kJ/mol, barrier 270 ± 1 kJ/mol  (loss of ethylene)
2. CC/C=C(\O)CCC; reaction energy 45 ± 1 kJ/mol, barrier 305 ± 1 kJ/mol  ([1,3] hydrogen shift)
3. CCC.CCC=C=O; reaction energy 122 ± 1 kJ/mol, barrier 364 ± 1 kJ/mol